Addition, calculated (gas phase, no zero-point energy; relative to separate molecules; closed-shell steps only)

(barrier, reaction energy; kcal/mol)
- Clc1ccc(C2C=CCC2)cc1.O=[O+][O-] → OOO[C@H]1CC=C[C@@H]1c1ccc(Cl)cc1: 21.2 ± 2.3, -47.9 ± 1.1
- CNC(=O)NC.CONC1=CC1 → CNC(O)(NC)N(OC)C1=CC1: 32.0 ± 0.9, +11.3 ± 0.8
- C1=CCCC1.CC(=O)O → CC(=O)OC1CCCC1: 32.6 ± 0.4, -15.4 ± 0.4
- CC(=O)O.CP(C)C1C=CCC1 → CC(=O)O[C@H]1CCC[C@H]1P(C)C: 33.0 ± 0.8, -15.7 ± 0.8
- Cl.NC(=O)C1C=CCC1 → NC(=O)[C@H]1CC[C@H](Cl)C1: 33.8 ± 0.6, -19.4 ± 0.6
- CC(=O)OC1C=CCC1.CNC → CN(C)[C@](C)(O)O[C@@H]1C=CCC1: 35.1 ± 0.8, +1.7 ± 0.8
- C#N.O=C(O)C1C=CCC1 → N=CC1C=C(C(=O)O)CC1: 36.4 ± 0.7, -11.3 ± 0.7
- F.OC1C=CCC1 → O[C@H]1CCC[C@H]1F: 40.2 ± 0.5, -13.8 ± 0.5
- CP(C)C1C=CCC1.CS → CS[C@H]1CCC[C@@H]1P(C)C: 42.5 ± 0.7, -22.8 ± 0.7
- C#N.C1=CC(C2CC2)CC1 → C=N[C@H]1C=CC[C@@H]1C1CC1: 43.3 ± 0.7, -3.0 ± 0.7
- O=C1CPCN1.OB1CC=CO1 → OB1CC(OC2=NCPC2)CO1: 43.8 ± 0.8, -5.7 ± 0.8
- OB(O)C1C=CCC1.P → OB(O)[C@H]1CC[C@H](P)C1: 43.8 ± 0.6, -22.5 ± 0.6
- O=CO.OC1C=CCC1 → OC(O)[C@H]1C=CC[C@H]1O: 44.3 ± 0.5, -2.2 ± 0.4
- CC1C=CCC1.P → C[C@H]1CC[C@@H](P)C1: 44.7 ± 0.5, -22.7 ± 0.5
- C=COC.CP(C)C1C=CCC1 → COCC[C@H]1C=CC[C@@H]1P(C)C: 45.7 ± 0.8, -19.6 ± 0.8
- P.[SiH3]C1C=CCC1 → [SiH3][C@H]1CC[C@@H](P)C1: 46.2 ± 0.5, -21.8 ± 0.5
- C1=CC(C2CC2)CC1.F → F[C@H]1CCC[C@@H]1C1CC1: 47.8 ± 0.6, -13.5 ± 0.6
- C#CC1C=CCC1.O=CO → C=C(OC=O)C1C=CCC1: 48.0 ± 0.4, -27.6 ± 0.4
- CP(C)C1C=CCC1.CS → CS[C@H]1CC[C@@H](P(C)C)C1: 48.6 ± 0.7, -21.7 ± 0.7
- CS.ClC1C=CCC1 → CS[C@H]1CC[C@@H](Cl)C1: 53.2 ± 0.6, -20.9 ± 0.6
- SC1C=CCC1.[SiH4] → [SiH3][C@H]1CCC[C@H]1S: 53.2 ± 0.5, -26.6 ± 0.5
- SC1C=CCC1.c1ccoc1 → S[C@H]1CCC=C1[C@@H]1C=CCO1: 54.6 ± 0.8, -5.2 ± 0.8
- O=CO.OC1C=CCC1 → OCO[C@H]1C=CC[C@@H]1O: 54.7 ± 0.4, +11.2 ± 0.4
- COCC1C=CCC1.N → COC[C@H]1CC[C@@H](N)C1: 58.1 ± 0.6, -14.1 ± 0.6
- CS.N#CCC1C=CCC1 → CS[C@H]1CC[C@H](CC#N)C1: 58.5 ± 0.7, -22.1 ± 0.7